Computed barriers and reaction energies (gas phase, electronic energies; closed-shell steps only; ±0.7 kcal/mol)

FC1OCN=C(Cl)/[C:2]1=C\[NH2:1] → F[C@H]1OCN=C(Cl)[C@@H:2]1C=[NH:1] ([1,3] hydrogen shift): broken N1–H3; formed C2–H3; energy change +7.1 kcal/mol; Ea = 67.4 kcal/mol

N/[CH:1]=C1\C(Cl)=N[CH2:2]OC1F → N[CH2:1]C1=C(Cl)N=[CH:2]OC1F ([1,5] hydrogen shift): broken C2–H3; formed C1–H3; energy change +2.5 kcal/mol; Ea = 67.8 kcal/mol

FC1OC[N:2]=C(Cl)/C1=C\[NH2:1] → FC1OC[NH:2]C(Cl)=C1C=[NH:1] ([1,5] hydrogen shift): broken N1–H3; formed N2–H3; energy change +7.7 kcal/mol; Ea = 81.9 kcal/mol

N/C=C1\[C:1](Cl)=N[CH2:2][O:3][CH:4]1F → N/C=C(\[CH:1](Cl)N=[CH2:2])[C:4](F)=[O:3] (rearrangement): broken C2–O3, C4–H5; formed C1–H5; energy change -6.6 kcal/mol; Ea = 93.0 kcal/mol